Calculated reactions, lowest barriers found (gas phase, electronic energies; reactants and products apart; closed-shell steps only; from a machine-learned potential)

CBC(C)(N)C(F)(F)CO
  C[BH-](C)C(=[NH2+])C(F)(F)CO   reaction energy 0.48 ± 0.03 eV; barrier 0.75 ± 0.03 eV
  BC.CC(=N)C(F)(F)CO   reaction energy 1.05 ± 0.03 eV; barrier 2.01 ± 0.03 eV
  CBC(C)=N.OCC(F)F   reaction energy 0.91 ± 0.03 eV; barrier 3.86 ± 0.03 eV

CC(O)(C#CF)CO
  C=O.CC(O)=C=CF   reaction energy 0.17 ± 0.02 eV; barrier 1.84 ± 0.02 eV
  CC(=C=C(O)F)CO   reaction energy -0.72 ± 0.02 eV; barrier 2.38 ± 0.02 eV
  C=C(C#CF)CO.O   reaction energy 0.65 ± 0.02 eV; barrier 2.95 ± 0.02 eV
  CC(O)=C=C(F)CO   reaction energy -0.78 ± 0.02 eV; barrier 3.04 ± 0.02 eV
  CC1(O)C=C(F)OC1   reaction energy -1.92 ± 0.02 eV; barrier 3.07 ± 0.02 eV
  C/C(C#CF)=C\O.O   reaction energy 0.41 ± 0.02 eV; barrier 3.25 ± 0.02 eV
  C#CF.CC(=O)CO   reaction energy 0.51 ± 0.02 eV; barrier 3.33 ± 0.02 eV
  CC1(CO)O/C1=C/F   reaction energy -0.28 ± 0.02 eV; barrier 3.48 ± 0.03 eV

C=NC(C)(S)/C=C/C
  C=[NH+]C(C)([S-])/C=C/C   reaction energy 0.98 ± 0.02 eV; barrier 1.35 ± 0.02 eV
  C=N[C@@]1(C)S[C@H]1CC   reaction energy -0.30 ± 0.02 eV; barrier 2.31 ± 0.03 eV
  C=N[C@@]1(C)S[C@@H]1CC   reaction energy -0.29 ± 0.02 eV; barrier 2.43 ± 0.03 eV
  CC1=NC[C@@H](C)[C@@H]1S   reaction energy -1.10 ± 0.02 eV; barrier 2.65 ± 0.09 eV
  C#CC.C/N=C(\C)S   reaction energy 1.35 ± 0.02 eV; barrier 2.95 ± 0.02 eV
  C=C[C@@H]1N(C)[C@]1(C)S   reaction energy 0.69 ± 0.02 eV; barrier 3.10 ± 0.02 eV

CCO[C@@H](CC)[Si@](C)(O)F
  CCO[Si@](C)(O)[C@H](F)CC   reaction energy 0.60 ± 0.03 eV; barrier 2.53 ± 0.03 eV
  C/C=C\[Si](C)(O)F.CCO   reaction energy 0.50 ± 0.03 eV; barrier 2.74 ± 0.03 eV
  CCCOCC.C[Si](=O)F   reaction energy 1.77 ± 0.03 eV; barrier 3.00 ± 0.03 eV
  C=C.CC[C@H](O)[Si@](C)(O)F   reaction energy 0.78 ± 0.03 eV; barrier 3.03 ± 0.03 eV
  C=[Si](O)F.CCCOCC   reaction energy 2.66 ± 0.03 eV; barrier 4.06 ± 0.03 eV

C/C(=C/N[O-])[S+]=O.Cl[C@@H]1C=N[C@@H]1Cl
  C/C(=C/NO[C@]1(Cl)N=C[C@H]1Cl)SO   reaction energy -0.36 ± 0.04 eV; barrier 2.06 ± 0.04 eV

CC[C@@](C)(O)[C@H](C)C#CF
  CC=C=CF.CCC(C)=O   reaction energy -0.14 ± 0.03 eV; barrier 1.81 ± 0.03 eV
  C=C(O)CC.CC=C=CF   reaction energy 0.37 ± 0.03 eV; barrier 2.42 ± 0.03 eV
  CC/C(C)=C(/C)C#CF.O   reaction energy 0.48 ± 0.03 eV; barrier 3.03 ± 0.03 eV

NCC(F)(Br)CO
  Br.N/C=C(/F)CO   reaction energy 1.00 ± 0.02 eV; barrier 2.14 ± 0.02 eV
  Br.NC/C(F)=C/O   reaction energy 0.90 ± 0.02 eV; barrier 2.20 ± 0.02 eV
  F.N/C=C(\Br)CO   reaction energy 0.45 ± 0.02 eV; barrier 2.74 ± 0.02 eV
  F.NC/C(Br)=C/O   reaction energy 0.48 ± 0.02 eV; barrier 2.91 ± 0.02 eV
  NCC(F)(Br)C=O.[H][H]   reaction energy 1.29 ± 0.02 eV; barrier 4.31 ± 0.02 eV

CC1=C2NC12C=O.ClC#CC1NO1
  [C-]#[N+]/C(C=O)=C(C)\C(Cl)=C\C1NO1   reaction energy -4.59 ± 0.04 eV; barrier 0.95 ± 0.04 eV

C=NC#CBO
  C=NC1=CB1O   reaction energy 0.01 ± 0.02 eV; barrier 2.44 ± 0.02 eV
  CN=C=C=BO   reaction energy 0.27 ± 0.02 eV; barrier 2.52 ± 0.02 eV
  B=O.C#CN=C   reaction energy 1.07 ± 0.02 eV; barrier 2.76 ± 0.02 eV
  C#[N+]/[C-]=C\BO   reaction energy 1.41 ± 0.02 eV; barrier 3.38 ± 0.02 eV
  CN=C=C1BO1   reaction energy 1.62 ± 0.02 eV; barrier 3.56 ± 0.02 eV

OC1=CCC1(O)F
  F.O=C1CC=C1O   reaction energy 0.14 ± 0.02 eV; barrier 1.70 ± 0.02 eV
  C=C/C(O)=C(\O)F   reaction energy 0.00 ± 0.02 eV; barrier 1.86 ± 0.02 eV
  O[C][C@@H]1C[C@@]1(O)F   reaction energy 2.00 ± 0.02 eV; barrier 2.86 ± 0.02 eV
  O[C@@]12CC[C@]1(F)O2   reaction energy 0.71 ± 0.02 eV; barrier 2.87 ± 0.02 eV
  O=C(F)C/C=C/O   reaction energy -1.07 ± 0.02 eV; barrier 2.97 ± 0.02 eV
  O=C1CCC1(O)F   reaction energy -0.52 ± 0.02 eV; barrier 3.10 ± 0.02 eV
  C/C=C(/O)C(=O)F   reaction energy -1.16 ± 0.02 eV; barrier 3.15 ± 0.02 eV
  O=C=CCC(O)F   reaction energy -0.56 ± 0.02 eV; barrier 3.47 ± 0.02 eV

CC1=C(F)/C(=N/S)CC1
  CC1=C(F)C([N-][SH2+])=CC1   reaction energy 2.17 ± 0.03 eV; barrier 2.62 ± 0.03 eV
  CC1=CCC(NS)=C1F   reaction energy 0.48 ± 0.03 eV; barrier 4.15 ± 0.03 eV
  C/C=C(/C)C(F)=C=NS   reaction energy 1.71 ± 0.03 eV; barrier 4.57 ± 0.03 eV

CN=C=CCCl.COC(F)=S
  C=N/C(=C\CCl)SC(F)OC   reaction energy -0.55 ± 0.03 eV; barrier 1.59 ± 0.03 eV
  C=N/C(=C/CCl)SC(F)OC   reaction energy -0.55 ± 0.03 eV; barrier 1.81 ± 0.03 eV
  C/N=C1\[C@@H](CCl)S[C@]1(F)OC   reaction energy -0.90 ± 0.03 eV; barrier 1.85 ± 0.03 eV
  COC(F)SN(C)C#CCCl   reaction energy 0.82 ± 0.03 eV; barrier 2.47 ± 0.03 eV